Isomers, calculated energies in kJ/mol (electronic energies, gas phase; best shapes found; machine-learned potential, ±2 kJ/mol)

O=C(O)CCC(Cl)Br < O=C(Cl)CCC(O)Br < O[C@@]1(Cl)CC[C@H](Br)O1 < O[C@@]1(Cl)C[C@H](Br)CO1 < O[C@H]1O[C@@H](Br)C[C@H]1Cl
0, 38, 50, 65, 77